Calculated relative energies of isomers, kcal/mol (gas phase, no zero-point energy; best shapes found; from a machine-learned potential)

CC1=C(N)C(C)CO1  0.0
CC(=O)[C@@]1(N)C[C@H]1C  3.7 ± 0.6
C=C=C(N)C(C)CO  24.4 ± 0.6
CCCOC(C)=C=N  29.3 ± 0.6

---

CCCC1CCC=CO1  0.0
C=C1CCC(CCC)O1  0.4 ± 0.4
C#CCCC(O)CCC  28.2 ± 0.4

---

C[C@@](F)(NS)[C@@]1(CO)CN1  0.0
C=C(CNO)C(C)(F)NS  23.1 ± 0.7
C[C@@]1(F)N(S)[C@@]1(C)CNO  36.4 ± 0.7

---

C=N/C(C)=N\C#N  0.0
CN1C/C1=N/C#N  28.6 ± 0.5
CN=C=NC1=NC1  38.1 ± 0.5
C[NH+]1C=C1N=C=[N-]  57.3 ± 0.5
C=C1N=C=NN1C  65.6 ± 2.1